Loss of ethanol, calculated barrier and reaction energy (gas phase, no zero-point energy; products apart; closed-shell steps only; from a machine-learned potential)

(barrier, reaction energy; kcal/mol)
C#CC(C)(S)OCC>>C#CC(C)=S.CCO  38.1 ± 0.6  12.5 ± 0.6
C#CC(C)(S)OCC>>C#CC(=C)S.CCO  69.3 ± 0.6  16.4 ± 0.6
COC[C@@](C)(S)[C@@H](C)O>>CCO.COCC(C)=S  76.5 ± 0.6  25.8 ± 0.6
CCOC1=CP1>>C1=CP=1.CCO  85.7 ± 0.4  39.2 ± 0.4
CCC(=O)PCCCO>>C=PC(=O)CC.CCO  93.6 ± 2.1  25.6 ± 0.6
OCCC1(P)CC1>>CCO.P=C1CC1  97.4 ± 0.5  30.5 ± 0.5